Addition: 10 computed examples (electronic energies, gas phase; relative to separate molecules; closed-shell steps only; from a machine-learned potential)

(barrier, reaction energy; kcal/mol)
- C/C=C1/BCS1.FC1=CCC1Cl → C/C=C1\SCB1[C@H]1C[C@H](Cl)[C@@H]1F: 2.3 ± 0.8, -37.2 ± 0.8
- C=C/C=C/NC.CC1=C(F)NO1 → CN/C=C/[C@H](C)[C@]1(C)ON=C1F: 23.8 ± 0.8, -40.5 ± 0.8
- C/C=C(\Br)C=O.CC1=CC=NC1 → C=C1CN=C[C@H]1[C@H](C)[C@@H](Br)C=O: 34.5 ± 0.8, -13.0 ± 0.8
- CC(=O)C(O)F.N#CC1(O)CC1 → C/C(OC(=N)C1(O)CC1)=C(/O)F: 41.0 ± 0.8, 4.6 ± 0.8
- C/C(Br)=C/N.COC(=S)CO → CO[C@H](CO)S[C@@](C)(Br)C=N: 42.5 ± 0.8, -2.2 ± 0.8
- BrC1=CCS1.SC1=NOCC1 → SC1=CCON1[C@H]1CS[C@@H]1Br: 43.1 ± 0.8, -11.2 ± 0.8
- C=C(F)c1ccno1.Cc1csc(Br)c1 → C=C1C=C(Br)S[C@H]1[C@@](C)(F)c1ccno1: 43.8 ± 1.1, -10.1 ± 1.1
- C/C(F)=C1\CS1.C[C@H]1[C@@H](Cl)N1S → C[C@H]1[C@@H](Cl)N1S[C@@](C)(F)[C@H]1CS1: 47.0 ± 2.2, -34.9 ± 0.8
- C=C(Cl)C(C)C.CSNNS → CSN(NS)C(C)(Cl)C(C)C: 54.0 ± 0.8, -22.2 ± 0.8
- NC1=CCNO1.NOCF → NO[C@H](F)[C@@]1(N)CCNO1: 59.0 ± 0.7, -26.8 ± 0.7